Calculated reactions, lowest barriers found (gas phase, electronic energies; products apart; machine-learned potential, ±1.5 kJ/mol)

{
 "reactant": "O=C(O)CC=C=CCO",
 "reactions_kj_mol": [
  {
   "product": "C=C/C=C/CO.O=C=O",
   "barrier": 191,
   "reaction_energy": -74,
   "type": "loss of carbon dioxide"
  },
  {
   "product": "C#CCCC(=O)O.C=O",
   "barrier": 252,
   "reaction_energy": 88,
   "type": "loss of formaldehyde"
  },
  {
   "product": "OC/C=C1/C=CC(O)O1",
   "barrier": 299,
   "reaction_energy": 0
  },
  {
   "product": "O=C1CC/C(=C/CO)O1",
   "barrier": 302,
   "reaction_energy": -84
  },
  {
   "product": "C=C=CCC(=O)O.C=O",
   "barrier": 320,
   "reaction_energy": 89,
   "type": "loss of formaldehyde"
  },
  {
   "product": "CC=C=CCO.O=C=O",
   "barrier": 323,
   "reaction_energy": -18,
   "type": "loss of carbon dioxide"
  },
  {
   "product": "O.O=C=CC=C=CCO",
   "barrier": 330,
   "reaction_energy": 155,
   "type": "loss of water"
  }
 ]
}